Computed reactions, easiest found (electronic energies, gas phase; reactants and products apart; closed-shell steps only; machine-learned potential)

reactant: CC(C#N)/C(O)=C/CO
product: C=CC(=O)C(C)C#N.O
barrier: 31 ± 1 kcal/mol
reaction energy: 5 ± 1 kcal/mol

reactant: CC(C#N)/C(O)=C/CO
product: CC(C#N)C(=O)CCO
barrier: 47 ± 1 kcal/mol
reaction energy: -8 ± 1 kcal/mol

reactant: CC(C#N)/C(O)=C/CO
product: CC=C=N.O=C=CCO
barrier: 60 ± 1 kcal/mol
reaction energy: 47 ± 1 kcal/mol

reactant: CC(C#N)/C(O)=C/CO
product: C#N.C/C=C(O)\C=C/O
barrier: 86 ± 1 kcal/mol
reaction energy: 23 ± 1 kcal/mol

reactant: FC(Cl)C#CBr.O[C@H]1C=C[C@@H]1S
product: O[C@H]1C[C@@H](C(Br)=C=C(F)Cl)[C@@H]1S
barrier: 27 ± 1 kcal/mol
reaction energy: -39 ± 1 kcal/mol

reactant: FC1=NC1(F)Br
product: N#CC(F)(F)Br
barrier: 46 ± 1 kcal/mol
reaction energy: -35 ± 1 kcal/mol

reactant: FC1=NC1(F)Br
product: FC1(F)N=C1Br
barrier: 57 ± 1 kcal/mol
reaction energy: -9 ± 1 kcal/mol

reactant: FC1=NC1(F)Br
product: FN=C=C(F)Br
barrier: 68 ± 2 kcal/mol
reaction energy: 41 ± 1 kcal/mol

reactant: FC1=NC1(F)Br
product: FC1=C(Br)N1F
barrier: 79 ± 1 kcal/mol
reaction energy: 66 ± 1 kcal/mol

reactant: C=C(S)C(C)OC
product: C/C=C(/C)S.C=O
barrier: 50 ± 1 kcal/mol
reaction energy: 10 ± 1 kcal/mol

reactant: C=C(S)C(C)OC
product: C/C=C(\C)S.C=O
barrier: 52 ± 1 kcal/mol
reaction energy: 12 ± 1 kcal/mol

reactant: C=C(S)C(C)OC
product: COC(C)C(C)=S
barrier: 57 ± 1 kcal/mol
reaction energy: -2 ± 1 kcal/mol

reactant: C=C(S)C(C)OC
product: C/C=C(/S)COC
barrier: 72 ± 1 kcal/mol
reaction energy: 4 ± 1 kcal/mol

reactant: C=C(S)C(C)OC
product: C#CC(C)OC.S
barrier: 90 ± 1 kcal/mol
reaction energy: 38 ± 1 kcal/mol

reactant: C=C(S)C(C)OC
product: C=C=C(C)OC.S
barrier: 93 ± 1 kcal/mol
reaction energy: 33 ± 1 kcal/mol

reactant: C=C(S)C(C)OC
product: C[C@H]1OC[C@@]1(C)S
barrier: 99 ± 1 kcal/mol
reaction energy: 0 ± 1 kcal/mol

reactant: C=C=Cc1nc[nH]n1.OC(O)=S
product: C=C(Cc1nc[nH]n1)SC(=O)O
barrier: 20 ± 1 kcal/mol
reaction energy: -39 ± 1 kcal/mol

reactant: C=C=Cc1nc[nH]n1.OC(O)=S
product: O=C(O)SC/C=C/c1nc[nH]n1
barrier: 26 ± 1 kcal/mol
reaction energy: -43 ± 1 kcal/mol

reactant: C=C=Cc1nc[nH]n1.OC(O)=S
product: C/C(=C/c1nc[nH]n1)SC(=O)O
barrier: 30 ± 1 kcal/mol
reaction energy: -41 ± 1 kcal/mol

reactant: C=C=Cc1nc[nH]n1.OC(O)=S
product: C=C1C=C2N=CNN2SC1(O)O
barrier: 40 ± 1 kcal/mol
reaction energy: 11 ± 1 kcal/mol

reactant: C=C=Cc1nc[nH]n1.OC(O)=S
product: C#CC(SC(O)O)c1nc[nH]n1
barrier: 49 ± 1 kcal/mol
reaction energy: 5 ± 1 kcal/mol

reactant: C=CCNN=C(C)C
product: C=CCC(C)(C)N=N
barrier: 37 ± 1 kcal/mol
reaction energy: 2 ± 1 kcal/mol

reactant: C=CCNN=C(C)C
product: C=CCNNC(=C)C
barrier: 69 ± 1 kcal/mol
reaction energy: 10 ± 1 kcal/mol

reactant: C=CCNN=C(C)C
product: C=CC=N.CC(C)=N
barrier: 72 ± 1 kcal/mol
reaction energy: -5 ± 1 kcal/mol

reactant: NC#C/C(CBr)=C(\O)Br
product: NC=C=C(CBr)C(=O)Br
barrier: 31 ± 1 kcal/mol
reaction energy: -16 ± 1 kcal/mol

reactant: NC#C/C(CBr)=C(\O)Br
product: Br.C=C(C#CN)C(=O)Br
barrier: 42 ± 1 kcal/mol
reaction energy: 7 ± 1 kcal/mol

reactant: NC#C/C(CBr)=C(\O)Br
product: Br.NC#CC(=C=O)CBr
barrier: 50 ± 1 kcal/mol
reaction energy: 15 ± 1 kcal/mol

reactant: NC#C/C(CBr)=C(\O)Br
product: N=C/C=C(\CBr)C(=O)Br
barrier: 73 ± 1 kcal/mol
reaction energy: -30 ± 1 kcal/mol

reactant: CCOCPN.NC1=C[C@H]2O[C@@H]12
product: CCOCPN[C@@H]1C(N)=C[C@@H]1O
barrier: 21 ± 1 kcal/mol
reaction energy: -52 ± 1 kcal/mol

reactant: CC(=N)CSF
product: CC(=N)C=S.F
barrier: 50 ± 1 kcal/mol
reaction energy: -2 ± 1 kcal/mol

reactant: CC(=N)CSF
product: C=S.CC(=N)F
barrier: 63 ± 1 kcal/mol
reaction energy: 5 ± 1 kcal/mol

reactant: CC(=N)CSF
product: C=C(N)CSF
barrier: 70 ± 1 kcal/mol
reaction energy: 2 ± 1 kcal/mol

reactant: CC(=N)CSF
product: CC1=NC1.FS
barrier: 93 ± 2 kcal/mol
reaction energy: 49 ± 1 kcal/mol

reactant: CC(=N)CSF
product: C.N#CCSF
barrier: 102 ± 1 kcal/mol
reaction energy: 9 ± 1 kcal/mol

reactant: C1S[C@H]2N[C@@H]12.N#CC(N)=C=S
product: N#C/C(N)=C(/[S-])C1CSC=[NH+]1
barrier: 21 ± 1 kcal/mol
reaction energy: -59 ± 1 kcal/mol

reactant: CO[C@]1(C#N)CC[C@H]1O
product: COC(=C=N)CCC=O
barrier: 42 ± 1 kcal/mol
reaction energy: 19 ± 1 kcal/mol

reactant: CO[C@]1(C#N)CC[C@H]1O
product: COC(C#N)CCC=O
barrier: 82 ± 1 kcal/mol
reaction energy: -10 ± 1 kcal/mol

reactant: CO[C@]1(C#N)CC[C@H]1O
product: CCC(C#N)(C=O)OC
barrier: 82 ± 1 kcal/mol
reaction energy: -7 ± 1 kcal/mol

reactant: C1C[C@H]2N[C@H]2C1
product: N=C1CCCC1
barrier: 65 ± 2 kcal/mol
reaction energy: -17 ± 1 kcal/mol

reactant: C1C[C@H]2N[C@H]2C1
product: C1=NCCCC1
barrier: 65 ± 1 kcal/mol
reaction energy: -12 ± 1 kcal/mol

reactant: C1C[C@H]2N[C@H]2C1
product: NC1C=CCC1
barrier: 69 ± 1 kcal/mol
reaction energy: -9 ± 1 kcal/mol

reactant: C1C[C@H]2N[C@H]2C1
product: N[C@@H]1[C@@H]2CC[C@H]12
barrier: 94 ± 2 kcal/mol
reaction energy: 20 ± 1 kcal/mol